Partners for C=CCC(=O)OC(C)=O: lowest computed barriers found (gas phase, electronic energies; reactants and products apart; closed-shell steps only; ±0.8 kcal/mol)

- hydrogen fluoride → C=CCC(=O)O.CC(=O)F (barrier 13 kcal/mol, reaction energy -6 kcal/mol)
- phenol → CC(=O)OC(=O)C[C@H]1C[C@@H]2C=C[C@H]1C(O)=C2 (barrier 31 kcal/mol, reaction energy -3 kcal/mol)
- methyl azide → CC(=O)OC(=O)CC1CN=NN1C (barrier 16 kcal/mol, reaction energy -29 kcal/mol)
- hydrazine → CC(=O)OC(=O)CC(C)NN (barrier 47 kcal/mol, reaction energy -25 kcal/mol)
- phosphine → C=CCC(O)(P)OC(C)=O (barrier 43 kcal/mol, reaction energy -8 kcal/mol)
- hydrogen cyanide → C=CCC(=O)O/C=N\C(C)=O (barrier 37 kcal/mol, reaction energy -8 kcal/mol)
- dimethylamine → C=CCC(O)(OC(C)=O)N(C)C (barrier 26 kcal/mol, reaction energy -12 kcal/mol)
- pyrrole → C=CCC(=O)OC(C)(O)n1cccc1 (barrier 52 kcal/mol, reaction energy -8 kcal/mol)
- hydrogen bromide → CC(=O)OC(=O)CC(C)Br (barrier 33 kcal/mol, reaction energy -24 kcal/mol)
- pyridine → CC(=O)OC(=O)C[C@H]1C[C@@H]2C=C[C@H]1C=N2 (barrier 29 kcal/mol, reaction energy -8 kcal/mol)